Calculated start, saddle point and product (gas phase, electronic energies; from a machine-learned potential, ±0.6 kcal/mol)

CC(C)C=O.[CH2-]C#N → CC#N.CC(C)=C[O-] (hydrogen transfer between molecules)

18
reactant, positions in Å
C -1.811 -0.300 1.073
O -2.725 0.366 1.511
C -0.770 0.152 0.101
C -0.773 -0.794 -1.101
C -0.923 1.604 -0.307
H -1.700 -1.354 1.395
H 0.195 -0.010 0.603
H 0.079 -0.551 -1.733
H -1.697 -0.695 -1.676
H -0.670 -1.833 -0.782
H -0.087 1.877 -0.950
H -1.862 1.761 -0.842
H -0.928 2.256 0.565
C 2.598 -0.861 0.869
C 2.533 -0.096 -0.291
N 2.375 0.555 -1.263
H 2.833 -1.910 0.738
H 3.042 -0.385 1.735

18
transition state, 7.1 kcal/mol above the reactant
C -1.444 -0.571 1.318
O -1.913 0.134 2.216
C -0.800 -0.141 0.112
C -0.796 -1.138 -1.025
C -1.031 1.293 -0.302
H -1.423 -1.674 1.469
H 0.488 -0.128 0.417
H 0.081 -0.983 -1.661
H -1.685 -1.057 -1.660
H -0.747 -2.162 -0.645
H -0.216 1.642 -0.940
H -1.971 1.412 -0.854
H -1.081 1.932 0.579
C 2.013 -0.055 0.522
C 2.647 0.679 -0.518
N 3.094 1.293 -1.406
H 2.326 -1.098 0.526
H 2.169 0.404 1.497

18
product, -11.4 kcal/mol relative to the reactant
C -0.873 -0.951 0.984
O -0.663 -0.267 2.042
C -1.097 -0.510 -0.301
C -1.329 -1.466 -1.428
C -1.213 0.952 -0.604
H -0.856 -2.061 1.075
H 1.334 0.156 0.222
H -0.603 -1.347 -2.246
H -2.321 -1.342 -1.890
H -1.258 -2.498 -1.077
H -0.463 1.300 -1.330
H -2.192 1.207 -1.034
H -1.089 1.524 0.316
C 1.900 0.629 1.025
C 3.044 1.371 0.509
N 3.959 1.957 0.108
H 2.228 -0.144 1.712
H 1.205 1.271 1.558

Changing bonds at start, saddle and product (Å; atoms numbered as listed): C3–H7 1.10, 1.32, 2.57; H7–C14 2.56, 1.53, 1.09